Calculated barriers for different R in [R]CC(=O)OCC=C (gas phase, electronic energies; closed-shell steps only; lowest routes found; from a machine-learned potential)

R = methyl: C=CCOC(=O)CC → C/C=C\OC(=O)CC

barrier, kcal/mol
C=CCOC(=O)CC(F)(F)F → C/C=C\OC(=O)CC(F)(F)F: 64.2 ± 0.8
C=CCOC(=O)CCO → C/C=C\OC(=O)CCO: 65.8 ± 0.4
C=CCOC(=O)CBr → C/C=C\OC(=O)CBr: 62.2 ± 0.6
C=CCOC(=O)CCN → C/C=C\OC(=O)CCN: 66.1 ± 0.6
C=CCOC(=O)C[SiH3] → C/C=C\OC(=O)C[SiH3]: 64.5 ± 0.6
C=CCOC(=O)CC1CC1 → C/C=C\OC(=O)CC1CC1: 62.5 ± 0.4
C=CCOC(=O)COC(C)=O → C/C=C\OC(=O)COC(C)=O: 65.8 ± 0.5
C=CCOC(=O)CC(=O)OC → C/C=C\OC(=O)CC(=O)OC: 64.1 ± 0.5
C=CCOC(=O)CC(C)C → C/C=C\OC(=O)CC(C)C: 62.3 ± 0.4
C=CCCC(=O)OCC=C → C=CCCC(=O)O/C=C\C: 63.7 ± 0.4
C=CCOC(=O)CC → C/C=C\OC(=O)CC: 63.8 ± 0.3
C=CCOC(=O)CCC → C/C=C\OC(=O)CCC: 62.5 ± 0.4